Calculated reaction energies (gas phase, electronic energies; reactants and products apart; closed-shell steps only; machine-learned potential)

{
  "reactant": "CC=C=C1CCC1C",
  "reactions_kj_mol": [
    {
      "product": "C=CCCC#CCC",
      "reaction_energy": -12,
      "error": 1
    },
    {
      "product": "C/C=C\\C1=C(C)CC1",
      "reaction_energy": -62,
      "error": 1,
      "type": "[1,3] hydrogen shift"
    }
  ]
}


{
  "reactant": "C=C/C=N/CP.CC(O)=C=NN",
  "reactions_kj_mol": [
    {
      "product": "CC1(O)/C(=N\\N)CC=CN1CP",
      "reaction_energy": -224,
      "error": 4,
      "type": "[4+2] cycloaddition"
    },
    {
      "product": "CC(=O)/C(=N\\N)C(C)/C=N/CP",
      "reaction_energy": -237,
      "error": 4,
      "type": "addition"
    }
  ]
}


{
  "reactant": "CC1=C(CO)OC1C",
  "reactions_kj_mol": [
    {
      "product": "C/C=C(\\C)C(=O)CO",
      "reaction_energy": -116,
      "error": 1,
      "type": "ring opening"
    },
    {
      "product": "C[C@H]1O[C@]2(CO2)[C@@H]1C",
      "reaction_energy": 11,
      "error": 1
    },
    {
      "product": "CC#CCO.CC=O",
      "reaction_energy": 74,
      "error": 1,
      "type": "retro-[2+2] cycloaddition"
    },
    {
      "product": "C=C1OC(C)=C1C.O",
      "reaction_energy": 38,
      "error": 1,
      "type": "loss of water"
    }
  ]
}


{
  "reactant": "C=NC(=C=O)C(C)N",
  "reactions_kj_mol": [
    {
      "product": "CC(N)C1=NCC1=O",
      "reaction_energy": -25,
      "error": 2,
      "type": "ring closure (ring of 4)"
    },
    {
      "product": "C[N-]C(=C=O)C(C)=[NH2+]",
      "reaction_energy": 82,
      "error": 9,
      "type": "[1,4] hydrogen shift"
    },
    {
      "product": "C=CN.C=NC#CO",
      "reaction_energy": 230,
      "error": 2
    }
  ]
}


{
  "reactant": "BCC(Br)=C1CC1",
  "reactions_kj_mol": [
    {
      "product": "BC1(C(=C)Br)CC1",
      "reaction_energy": -59,
      "error": 2,
      "type": "[1,3] shift of a group"
    },
    {
      "product": "BrC1=C2CC2BC1.[H][H]",
      "reaction_energy": 140,
      "error": 2,
      "type": "loss of hydrogen"
    }
  ]
}


{
  "reactant": "NCC1=C(Br)CCC1F",
  "reactions_kj_mol": [
    {
      "product": "F.NCC1=C(Br)CC=C1",
      "reaction_energy": 50,
      "error": 3,
      "type": "loss of hydrogen fluoride"
    },
    {
      "product": "F.NCC1=CCC=C1Br",
      "reaction_energy": 48,
      "error": 3,
      "type": "loss of hydrogen fluoride"
    },
    {
      "product": "C=C1C(Br)=CCC1F.N",
      "reaction_energy": 62,
      "error": 3,
      "type": "loss of ammonia"
    },
    {
      "product": "F[C@H]1CC[C@@H](Br)[C@@]12CN2",
      "reaction_energy": 58,
      "error": 3
    },
    {
      "product": "F[C@H]1CC[C@H](Br)[C@]12CN2",
      "reaction_energy": 48,
      "error": 3
    },
    {
      "product": "C/C=C(Br)\\C(=C\\F)CN",
      "reaction_energy": 94,
      "error": 3
    }
  ]
}


{
  "reactant": "C/C(C=N)=N\\S.[C-]#[N+]C/C=N/C",
  "reactions_kj_mol": [
    {
      "product": "C/N=C/C/N=C\\S/N=C(\\C)C=N",
      "reaction_energy": -106,
      "error": 4,
      "type": "addition"
    }
  ]
}


{
  "reactant": "C=CC(=O)C(C)(C)CCC",
  "reactions_kj_mol": [
    {
      "product": "CC=C=O.CCC=C(C)C",
      "reaction_energy": 112,
      "error": 2
    },
    {
      "product": "C=C(C)CCC.CC=C=O",
      "reaction_energy": 116,
      "error": 2
    },
    {
      "product": "CCC[C@]1(C)C[C@@H](C)C1=O",
      "reaction_energy": -1,
      "error": 2
    },
    {
      "product": "C=C=C(O)C(C)(C)CCC",
      "reaction_energy": 101,
      "error": 2,
      "type": "[1,3] hydrogen shift"
    }
  ]
}